Calculated relative energies of isomers, kJ/mol (gas phase, no zero-point energy; best shapes found; machine-learned potential)

| isomer | energy |
|---|---|
| CC1=CCC(S)=PC1 | 0 |
| CC1=CCC(=S)PC1 | 6 ± 2 |
| C=C1CP[C@]2(S)C[C@H]12 | 48 ± 2 |

| isomer | energy |
|---|---|
| C=CCC=C=O | 0 |
| O=C=CC1CC1 | 21 ± 1 |
| C=C1O[C@H]2C[C@@H]12 | 117 ± 1 |
| C#CO/C=C/C | 157 ± 1 |
| C#COCC=C | 170 ± 1 |
| C#COC1CC1 | 197 ± 1 |

| isomer | energy |
|---|---|
| N[C@]1(F)CCS[C@H]1O | 0 |
| N=C(F)CCSCO | 59 ± 2 |
| NC(F)(C=O)CCS | 62 ± 2 |
| CCSC(O)C(=N)F | 69 ± 2 |
| NC(F)(C=S)CCO | 99 ± 2 |

| isomer | energy |
|---|---|
| C=C1C(O)C(=N)/C(=C/C)N1S | 0 |
| C/C=C1/C(=N)C(C)(C=O)N1S | 47 ± 3 |
| CC/C(C#N)=[N+](S)/C(C)=C/[O-] | 79 ± 3 |
| CCC(=C=N)/[N+]([S-])=C(/C)C=O | 86 ± 3 |
| C=C(C=O)N(S)C(=C=N)CC | 99 ± 3 |

| isomer | energy |
|---|---|
| CS(=O)(=O)C1CCO1 | 0 |
| C=S(=O)(O)C1CCO1 | 191 ± 2 |
| CS12(=O)OCCC1O2 | 224 ± 2 |
| CS(=O)(O)=C1CCO1 | 247 ± 2 |

| isomer | energy |
|---|---|
| COC(O)(CC(N)=O)N(C)C | 0 |
| COC(O)(CC(=N)O)N(C)C | 68 ± 3 |
| COC(O)(/C=C(\N)O)N(C)C | 106 ± 3 |